Loss of ethane, calculated barrier and reaction energy (gas phase, electronic energies; products apart; closed-shell steps only; machine-learned potential)

(barrier, reaction energy; eV)
CC[C@H](C)[C@@H](N)CCO | C=CC(N)CCO.CC | 5.15 ± 0.03 | +1.12 ± 0.03
CCC/C(C)=C(/CS)NC | C=C(C)/C(CS)=N/C.CC | 2.95 ± 0.03 | +0.65 ± 0.03
C=CC(O)(C=C=O)CC | C=CC(=O)C=C=O.CC | 3.56 ± 0.02 | +0.12 ± 0.02
CCC(N)CSC#N | CC.N#CSCC=N | 4.66 ± 0.02 | +0.91 ± 0.02
CCC(C)(COC)N[SiH3] | CC.COC/C(C)=N\[SiH3] | 4.26 ± 0.03 | +0.93 ± 0.03
CCOCOC1(C)CC1 | CC.CC1(OC=O)CC1 | 4.04 ± 0.09 | -0.47 ± 0.02
CCC(N)(O)N(C)N | CC.CN(N)C(N)=O | 3.45 ± 0.03 | -0.41 ± 0.02